Computed reactions and their energies (gas phase, no zero-point energy; reactants and products apart; closed-shell steps only; ±0.7 kcal/mol)

Start: CC(NCN)OC1CCC1

| product | reaction energy (kcal/mol) | kind |
|---|---|---|
| C=N.CC(N)OC1CCC1 | 18.5 |  |
| C/C=N/CN.OC1CCC1 | 15.4 |  |
| C=NC(C)OC1CCC1.N | 14.7 | loss of ammonia |
| C1CCC1.CC(=O)NCN | -11.6 |  |

---

Start: C=C1CNN=C1CCl

| product | reaction energy (kcal/mol) | kind |
|---|---|---|
| C=C1CN=[NH+][C-]1CCl | 19.8 | [1,2] hydrogen shift |
| N=NC(CCl)=C1CC1 | 38.9 | [1,5] shift of a group |
| C=C=C(CCl)[N-][NH+]=C | 53.4 | ring opening |
| CC1=C(CCl)N=NC1 | -1.1 | [1,5] hydrogen shift |
| C=C1CN=NC1CCl | 7.1 | [1,3] hydrogen shift |

---

Start: CC(=O)C(F)Cl.F/C(Cl)=N\CBr

| product | reaction energy (kcal/mol) | kind |
|---|---|---|
| C[C@H](O[C@](F)(Cl)/N=C\Br)[C@H](F)Cl | -10.3 | addition |
| C[C@](O)([C@H](F)Cl)[C@](F)(Cl)/N=C/Br | -13.6 | addition |